Lowest calculated barriers found (gas phase, no zero-point energy; relative to separate molecules; ±0.5 kcal/mol)

C=P.N#CCN

| product | reaction energy (kcal/mol) | barrier (kcal/mol) |
|---|---|---|
| CPN=C=CN | -5 | 27 |
| CPNCC#N | -32 | 29 |
| NC=C=NCP | +9 | 36 |
| C=PC(=N)CN | -10 | 39 |
| C=P/N=C/CN | -14 | 51 |